Calculated reactions, lowest barriers found (gas phase, no zero-point energy; products in contact)

From C[CH+]c1ccncc1

| product | barrier (eV) | reaction energy (eV) | kind |
|---|---|---|---|
| C=CC1=CC=[N+]=CC1 | 1.76 ± 0.03 | +0.23 ± 0.02 |  |
| C#[N+]/C=C\C1=CC1C | 3.18 ± 0.02 | +2.64 ± 0.02 | shift of a group |
| C/C=C1\C=C[N+]#CC1 | 3.23 ± 0.02 | +1.47 ± 0.02 | [1,2] hydrogen shift |
| C1=[N+]=CCC2C=C2C1 | 5.51 ± 0.02 | +1.90 ± 0.02 |  |

---

From C[CH+]C1CO1

| product | barrier (eV) | reaction energy (eV) | kind |
|---|---|---|---|
| CC1C=[O+]C1 | 0.30 ± 0.01 | -1.02 ± 0.01 | [1,2] shift of a group |
| C=[O+]/C=C/C | 0.32 ± 0.01 | -0.72 ± 0.01 | ring opening |
| C=[O+]/C=C\C | 0.41 ± 0.01 | -0.70 ± 0.01 | ring opening |
| C[C@H]1[C@H]2C[O+]12 | 0.46 ± 0.01 | +0.02 ± 0.01 | ring closure (ring of 3) |
| CCC1=[O+]C1 | 0.75 ± 0.01 | -0.55 ± 0.01 | [1,2] hydrogen shift |
| C=CC1C[OH+]1 | 0.99 ± 0.01 | -0.55 ± 0.01 | [1,4] hydrogen shift |
| CCC1C=[O+]1 | 1.57 ± 0.01 | -0.09 ± 0.01 | [1,3] hydrogen shift |
| C=C[CH+]CO | 2.18 ± 0.09 | -0.81 ± 0.01 |  |

---

From C=CCC[CH+]CCO

| product | barrier (eV) | reaction energy (eV) | kind |
|---|---|---|---|
| [CH2+]/C=C/CCCCO | 0.25 ± 0.01 | -0.50 ± 0.01 | [1,3] hydrogen shift |
| C=CCCCCC=[OH+] | 0.34 ± 0.01 | -0.69 ± 0.01 | [1,3] hydrogen shift |

---

From Cc1ccc([CH+]CCCl)cc1

| product | barrier (eV) | reaction energy (eV) | kind |
|---|---|---|---|
| Cc1ccc(CC[CH+]Cl)cc1 | 1.58 ± 0.03 | +1.24 ± 0.03 | [1,3] hydrogen shift |
| C=C.Cc1ccc([CH+]Cl)cc1 | 3.83 ± 0.09 | +1.28 ± 0.03 | loss of ethylene |

---

From C[CH+]Br

| product | barrier (eV) | reaction energy (eV) | kind |
|---|---|---|---|
| C1C[Br+]1 | 1.19 ± 0.01 | -0.19 ± 0.01 |  |